Calculated reactions, lowest barriers found (electronic energies, gas phase; reactants and products apart; closed-shell steps only)

From CNO/C(=C/Br)CCO
  C=N.O=C(CBr)CCO   barrier 21.7 ± 0.7 kcal/mol   reaction energy -30.6 ± 0.6 kcal/mol

* * *

From CC(C)[C@H]1[C@@H](C)O[C@H]1C
  C=C[C@H](C(C)C)[C@H](C)O   barrier 63.0 ± 0.4 kcal/mol   reaction energy -5.8 ± 0.4 kcal/mol

* * *

From CCCCC1=C(C)N1
  C=C1N=C1C.CCC   barrier 68.0 ± 2.1 kcal/mol   reaction energy -0.9 ± 0.6 kcal/mol
  CCCCC1N=C1C   barrier 81.9 ± 2.1 kcal/mol   reaction energy -30.6 ± 0.6 kcal/mol  ([1,3] hydrogen shift)

* * *

From NCC(N)[SiH2]C=O
  N[C@H]1CN[C@H](O)[SiH2]1   barrier 33.1 ± 0.5 kcal/mol   reaction energy -5.8 ± 0.5 kcal/mol
  N=CC(N)[SiH2]CO   barrier 42.7 ± 0.5 kcal/mol   reaction energy -1.7 ± 0.5 kcal/mol
  C=CN.N[SiH2]C=O   barrier 44.1 ± 0.5 kcal/mol   reaction energy -3.1 ± 0.5 kcal/mol
  NC[C@H]1N[C@@H](O)[SiH2]1   barrier 47.9 ± 0.6 kcal/mol   reaction energy 7.3 ± 0.5 kcal/mol
  C=C(N)[SiH2]C=O.N   barrier 59.6 ± 0.5 kcal/mol   reaction energy 7.6 ± 0.5 kcal/mol  (loss of ammonia)
  NCC[SiH](N)C=O   barrier 62.3 ± 0.5 kcal/mol   reaction energy -34.8 ± 0.5 kcal/mol
  NCC(N)/[SiH]=C\O   barrier 64.0 ± 0.5 kcal/mol   reaction energy 22.0 ± 0.5 kcal/mol  ([1,3] hydrogen shift)
  N.N/C=C/[SiH2]C=O   barrier 75.0 ± 0.5 kcal/mol   reaction energy 4.3 ± 0.5 kcal/mol  (loss of ammonia)

* * *

From C/C=C1\CCNC1(Cl)[SiH2]C
  C=CC1=C([SiH2]C)NCC1.Cl   barrier 27.1 ± 0.7 kcal/mol   reaction energy 15.0 ± 0.7 kcal/mol  (loss of hydrogen chloride)
  CC/C(CC=N)=C(\Cl)[SiH2]C   barrier 81.4 ± 2.1 kcal/mol   reaction energy 10.5 ± 0.7 kcal/mol
  C=NC(Cl)([SiH2]C)C(=C)CC   barrier 83.0 ± 0.7 kcal/mol   reaction energy 18.8 ± 0.7 kcal/mol
  C=CC(=C)C(Cl)(NC)[SiH2]C   barrier 95.8 ± 2.1 kcal/mol   reaction energy 21.3 ± 0.7 kcal/mol
  CC[C@]12CCN1[C@@]2(Cl)[SiH2]C   barrier 100.1 ± 0.7 kcal/mol   reaction energy 36.1 ± 0.7 kcal/mol

* * *

From C=C(O)[C@H](CC)[C@H](N)NC
  C/N=C/N.CC/C=C(/C)O   barrier 49.3 ± 0.7 kcal/mol   reaction energy 10.3 ± 0.7 kcal/mol
  CC[C@@H]1[C@@H](NC)N[C@@]1(C)O   barrier 72.5 ± 0.7 kcal/mol   reaction energy 4.9 ± 0.7 kcal/mol
  C#C[C@H](CC)[C@H](N)NC.O   barrier 86.5 ± 0.7 kcal/mol   reaction energy 31.8 ± 0.7 kcal/mol  (loss of water)

* * *

From C=C(CC)[C@](C)(NO)[C@@H](C)N
  CC/C(C)=C(/C)C(C)N.N=O   barrier 52.6 ± 0.8 kcal/mol   reaction energy 30.3 ± 0.8 kcal/mol
  C=CC(C)(NO)C(=C)CC.N   barrier 75.3 ± 0.8 kcal/mol   reaction energy 16.8 ± 0.8 kcal/mol  (loss of ammonia)
  C=C(CC)C(C)=N.C=CN.O   barrier 76.6 ± 0.8 kcal/mol   reaction energy -10.5 ± 0.8 kcal/mol
  C.C=C(CC)C(C)(C=N)NO   barrier 89.0 ± 2.1 kcal/mol   reaction energy 15.7 ± 0.8 kcal/mol  (loss of methane)
  C/C(=N\O)C(C)N.C=CCC   barrier 101.9 ± 0.8 kcal/mol   reaction energy 7.1 ± 0.8 kcal/mol

* * *

From C=NSC1(C)NC(O)=C1C
  C=NS/C(C)=C(\C)C(=N)O   barrier 24.1 ± 0.7 kcal/mol   reaction energy -23.1 ± 0.7 kcal/mol  (ring opening)
  C=NS/C(C)=C(/C)C(=N)O   barrier 27.9 ± 0.7 kcal/mol   reaction energy -21.3 ± 0.7 kcal/mol  (ring opening)
  C=NSC(C)(N)C(C)=C=O   barrier 52.2 ± 0.7 kcal/mol   reaction energy -12.4 ± 0.7 kcal/mol
  C=NS[C@]1(C)NC(=O)[C@H]1C   barrier 65.5 ± 0.7 kcal/mol   reaction energy -30.2 ± 0.7 kcal/mol

* * *

From CN1OCC=CC1=C=O
  C/N=C1/C=CCOC1=O   barrier 37.1 ± 2.1 kcal/mol   reaction energy -56.6 ± 0.7 kcal/mol  ([1,3] shift of a group)
  C/N=C(C=O)/C=C\C=O   barrier 40.4 ± 0.7 kcal/mol   reaction energy -33.2 ± 0.7 kcal/mol
  CN1OCC2C=C1C2=O   barrier 61.0 ± 0.7 kcal/mol   reaction energy 49.5 ± 0.6 kcal/mol  (ring closure (ring of 4))

* * *

From CBC#CF.CC(C)(F)Br
  C.CC(F)(Br)CBC#CF   barrier 39.2 ± 0.7 kcal/mol   reaction energy -0.8 ± 0.7 kcal/mol

* * *

From C=C(N=C=S)C(=O)F
  O=C(F)C1=NC(=S)C1   barrier 54.1 ± 0.6 kcal/mol   reaction energy 28.1 ± 0.6 kcal/mol  (ring closure (ring of 4))
  C#CC(=O)F.N#CS   barrier 71.3 ± 0.6 kcal/mol   reaction energy 49.4 ± 0.6 kcal/mol
  C=C(F)N=C=S.[C-]#[O+]   barrier 81.7 ± 0.6 kcal/mol   reaction energy 17.8 ± 0.6 kcal/mol  (loss of carbon monoxide)

* * *

From CS[C@H]([SiH3])[C@@H]1CN1
  CS/C=C/CN[SiH3]   barrier 33.1 ± 0.5 kcal/mol   reaction energy -22.3 ± 0.5 kcal/mol
  [CH2-]/[NH+]=C/C([SiH3])SC   barrier 45.7 ± 0.5 kcal/mol   reaction energy 21.3 ± 0.5 kcal/mol  (ring opening)
  CS/C([SiH3])=C\CN   barrier 58.0 ± 0.5 kcal/mol   reaction energy -12.6 ± 0.5 kcal/mol
  C/N=C/C([SiH3])SC   barrier 69.6 ± 0.5 kcal/mol   reaction energy -13.1 ± 0.5 kcal/mol